Loss of formic acid: 4 computed examples (electronic energies, gas phase; closed-shell steps only)

barrier in kcal/mol
CN(C)CC(O)O>>CN(C)C.O=CO  78.7 ± 0.6
O=C(O)C(O)(O)COC(F)(F)F>>O=C(O)COC(F)(F)F.O=CO  80.1 ± 0.8
OC(O)Cc1ccncc1>>Cc1ccncc1.O=CO  79.2 ± 0.7
O=CCC(O)O>>C=CO.O=CO  33.9 ± 0.3